Computed barriers and reaction energies (electronic energies, gas phase; reactants and products apart; closed-shell steps only; from a machine-learned potential)

C[C@@H]1[C:1](F)=N[CH2:2][C@@:3]1(Br)C=[S:4] → C[C@@H]1[C@:1](F)(N=[CH2:2])[S:4]C=[C:3]1Br ([3,3] sigmatropic shift): broken C2–C3; formed C1–S4; activation energy 188 ± 3 kJ/mol   reaction energy +22 ± 3 kJ/mol

C[C@@H]1C(F)=N[CH2:1][C@:2]1(C=S)[Br:3] → CC1C(F)=N[CH:1]=[C:2]1C=S.[BrH:3] (loss of hydrogen bromide): broken C1–H4, C2–Br3; formed Br3–H4; activation energy 200 ± 9 kJ/mol   reaction energy +43 ± 3 kJ/mol

C[C@H]1[C@](Br)([CH:3]=[S:4])[CH2:2]N=[C:1]1F → C[C@H]1[C@@]2(Br)[CH:2]=N[C@:1]1(F)[S:4][CH2:3]2 (rearrangement): broken C2–H5; formed C1–S4, C3–H5; activation energy 212 ± 3 kJ/mol   reaction energy -28 ± 3 kJ/mol

* * *

B1CC[NH:5]C1.F[C:3]1([OH:4])C(=[CH2:1])[CH2:2]1 → B1CC[NH:5]C1.F[C:3](C([CH3:1])=[CH2:2])=[O:4] (exchange): broken C2–C3, O4–H6, N5–H7; formed C1–H7, H6–N5; activation energy 62 ± 3 kJ/mol   reaction energy -203 ± 3 kJ/mol

* * *

C#C[C:1](/C(C=N)=C\C)([CH3:2])[F:3] → C#C[C:1](/C(C=N)=C\C)=[CH2:2].[FH:3] (loss of hydrogen fluoride): broken C1–F3, C2–H4; formed F3–H4; activation energy 247 ± 3 kJ/mol   reaction energy +37 ± 3 kJ/mol

C#C[C:1](F)(/C(C=N)=C\[CH3:3])[CH3:2] → C#C/[C:1](F)=C(/C=N)C=[CH2:3].[CH4:2] (loss of methane): broken C1–C2, C3–H4; formed C2–H4; activation energy 338 ± 3 kJ/mol   reaction energy +72 ± 3 kJ/mol

C#CC(C)(F)/C(C=[NH:1])=C\[CH3:2] → C#CC(C)(F)/C(C=[CH2:2])=C\[NH2:1] ([1,5] hydrogen shift): broken C2–H3; formed N1–H3; activation energy 411 ± 3 kJ/mol   reaction energy -3 ± 3 kJ/mol